Computed reactant, transition state and product (electronic energies, gas phase; from a machine-learned potential, ±0.6 kcal/mol)

CS/C=C1\CCOCO1 → CSC1COCCC1=O ([1,3] shift of a group)

Reactant (Å):
C -1.92 1.97 -2.40
S -0.62 0.74 -2.22
C -1.07 0.04 -0.68
C -0.23 -0.11 0.34
C 1.20 0.32 0.42
C 2.04 -0.82 0.99
O 1.45 -1.28 2.20
C 0.15 -1.72 1.96
O -0.70 -0.69 1.50
H -1.84 2.73 -1.63
H -2.90 1.50 -2.35
H -1.79 2.43 -3.38
H -2.09 -0.32 -0.57
H 1.27 1.17 1.11
H 1.57 0.63 -0.55
H 2.09 -1.65 0.27
H 3.04 -0.50 1.24
H -0.26 -2.06 2.90
H 0.16 -2.53 1.22

Transition state (Å), 65.9 kcal/mol above it:
C -1.44 1.29 -2.56
S -0.54 -0.07 -1.77
C -1.20 -0.12 -0.16
C -0.52 0.31 0.98
C 0.91 0.82 0.85
C 1.83 -0.39 0.74
O 1.38 -1.37 1.74
C 0.35 -2.03 1.45
O -0.91 0.13 2.17
H -1.26 2.22 -2.04
H -2.50 1.07 -2.58
H -1.07 1.37 -3.59
H -2.19 -0.53 -0.02
H 1.14 1.39 1.75
H 1.08 1.42 -0.04
H 1.75 -0.85 -0.24
H 2.86 -0.20 1.00
H -0.11 -2.56 2.26
H -0.02 -2.06 0.43

Product (Å), at -13.4 kcal/mol:
C -1.96 0.91 -1.83
S -0.65 -0.32 -1.63
C -0.74 -0.58 0.17
C -0.29 0.72 0.80
C 1.21 0.95 0.90
C 1.98 -0.34 0.66
O 1.30 -1.41 1.29
C 0.16 -1.78 0.54
O -1.09 1.55 1.15
H -1.75 1.80 -1.25
H -2.92 0.49 -1.54
H -1.97 1.15 -2.89
H -1.77 -0.76 0.45
H 1.39 1.34 1.90
H 1.48 1.73 0.18
H 2.09 -0.54 -0.41
H 2.97 -0.29 1.11
H -0.39 -2.48 1.16
H 0.48 -2.30 -0.37

Bond lengths, start to saddle to product (Å; atoms in order): C8-O9 1.42, 2.61, 3.61; C3-C8 3.41, 2.94, 1.54